Easiest reactions found, calculated (gas phase, electronic energies; products apart; closed-shell steps only; ±0.6 kcal/mol)

C=C(O)C[C@@H]1O[C@H]1S

| product | barrier (kcal/mol) | reaction energy (kcal/mol) | kind |
|---|---|---|---|
| C=C(O)CC(O)C=S | 36.5 | -14.7 |  |
| C=C(O)CCOC=S | 65.3 | -14.1 |  |

C=C(NC)C(C)(O)CC

| product | barrier (kcal/mol) | reaction energy (kcal/mol) | kind |
|---|---|---|---|
| CC[C@@]1(C)O[C@]1(C)NC | 46.2 | 10.3 |  |
| C=C.CN/C(C)=C(\C)O | 62.4 | 31.1 | loss of ethylene |
| CCC(C)(O)/C(C)=N\C | 67.3 | 3.4 | [1,3] hydrogen shift |
| C=C(NC)C(C)=O.CC | 83.8 | 6.5 | loss of ethane |
| C.C=C(NC)C(=O)CC | 88.2 | 4.3 | loss of methane |

CN1CCC=C1Cl

| product | barrier (kcal/mol) | reaction energy (kcal/mol) | kind |
|---|---|---|---|
| C[N+]1=CCC[C-]1Cl | 61.0 | 27.9 | hydrogen shift |
| C[NH+]1CC=C[C-]1Cl | 67.8 | 44.0 | hydrogen shift |
| C=[N+]1CCC[C-]1Cl | 75.3 | 24.7 | [1,4] hydrogen shift |